Loss of water, calculated (gas phase, electronic energies; products apart; closed-shell steps only; from a machine-learned potential, ±0.02 eV)

(barrier, reaction energy; eV)
C/C=C(/O)CN(C)SC>>CC#CCN(C)SC.O  3.52  1.21
CN[C@H](O)[C@H](O)F>>C/N=C/C(O)F.O  2.62  0.57
C/N=C(\CCl)CCO>>C=C/C(CCl)=N/C.O  3.17  0.59
C/C=C(/C)ONCO>>C=NO/C(C)=C\C.O  2.56  0.26
CC(O)OCCCl>>C=COCCCl.O  2.94  0.83
C/N=C(/C[Si](C)(C)C)C(=O)O>>C=NC(=C=O)C[Si](C)(C)C.O  3.00  1.80
OC1(S)CCC=N1>>O.SC1=NC=CC1  2.63  0.52
CC(O)(O)[SiH2]OC/N=C/O>>C/C(O)=[SiH]/OC/N=C/O.O  2.91  1.89
CC(O)C1=CCCNN1>>C=CC1=CCCNN1.O  2.99  0.57
C[C@H]1N(O)CN[C@@]1(C)N>>CC(=N)/C(C)=N\CN.O  3.14  -0.67
C/N=C(/CC(C)(C)C)C(=O)O>>C=NC(=C=O)CC(C)(C)C.O  3.09  1.68
N#CC1(O)CON1>>N#CC1=NOC1.O  2.68  0.19
C[C@@]1(O)N[C@]1(C)[SiH3]>>CC1=NC1(C)[SiH3].O  2.76  0.84
CC(C)(O)C(N)N>>C=C(C)C(N)N.O  3.09  0.81
C=C[C@](O)(Cl)[C@@H](C#N)CSC>>C=C/C(Cl)=C(\C#N)CSC.O  2.90  0.38